Computed reactions, easiest found (gas phase, no zero-point energy; products apart; from a machine-learned potential, ±0.6 kcal/mol)

C=C(C)C1=CC(Br)O1

| product | reaction energy (kcal/mol) | barrier (kcal/mol) |
|---|---|---|
| C=C(C)C(=O)/C=C/Br | -22.7 | 23.4 |
| CC1=C2O[C@@H](Br)[C@H]2C1 | 37.7 | 62.7 |
| C#CC(=C)C.O=CBr | 13.9 | 65.7 |
| CC(C)=C1C=C(Br)O1 | 3.9 | 76.5 |